Computed reactions and their energies (electronic energies, gas phase; relative to separate molecules; closed-shell steps only; ±0.6 kcal/mol)

Start: C#CCBr.C=C/C=C/OC

| product | reaction energy (kcal/mol) | kind |
|---|---|---|
| COC1C=CCC=C1CBr | -58 | [4+2] cycloaddition |
| COC1C=CCC(CBr)=C1 | -57 | [4+2] cycloaddition |
| CO/C=C/C(C)C=C=CBr | -23 | addition |
| C=CC(C=C=CBr)COC | -17 | addition |
| C#C[C@H](Br)[C@H](/C=C\C)OC | -18 | addition |

* * *

Start: C=C/C=C/OC.FCBr

| product | reaction energy (kcal/mol) | kind |
|---|---|---|
| C/C=C\[C@H](OC)[C@H](F)Br | -20 | addition |
| C/C=C\[C@H](OC)[C@@H](F)Br | -20 | addition |
| COC(Br)/C=C/CCF | -24 |  |
| C=C[C@H](CF)[C@@H](Br)OC | -21 |  |
| COC/C=C\CC(F)Br | -19 | addition |

* * *

Start: C=C/C=C/OC.SCBr

| product | reaction energy (kcal/mol) | kind |
|---|---|---|
| C/C=C\C(OC)SCBr | -19 | addition |
| COC/C=C\CSCBr | -17 | addition |
| C=CCC(OC)SCBr | -17 | addition |
| C/C=C/C(OC)SCBr | -20 | addition |
| CO/C=C/C(C)SCBr | -19 | addition |
| C/C=C\[C@H](OC)[C@H](S)Br | -18 | addition |
| COC(/C=C/CBr)CS | -20 |  |
| C=CC(COC)SCBr | -16 | addition |
| CO/C=C/CCSCBr | -18 | addition |

* * *

Start: C=CC(=C)OC.Cc1ccc(CBr)cc1

| product | reaction energy (kcal/mol) | kind |
|---|---|---|
| C/C=C(/Cc1cc(C)ccc1CBr)OC | -22 | addition |
| C=CC(=C)OC[C@@]1(C)C=C[C@H](CBr)C=C1 | 10 | addition |